Computed activation energies (gas phase, no zero-point energy)

reactant: C/C(BO)=C1/OCN1C
product: C=[N+](C)/C([O-])=C(\C)BO
barrier: 1.32 ± 0.03 eV

reactant: C/C(BO)=C1/OCN1C
product: C=NC.CC(BO)=C=O
barrier: 1.53 ± 0.03 eV

reactant: C/C(BO)=C1/OCN1C
product: C=O.CN=C=C(C)BO
barrier: 1.72 ± 0.03 eV

reactant: C/C(BO)=C1/OCN1C
product: C[C@@]1(BO)N2CO[C@@]21C
barrier: 3.45 ± 0.09 eV